Computed reactions and their energies (electronic energies, gas phase; products apart; ±0.5 kcal/mol)

reaction, reaction energy (kcal/mol)
FC1=C(C(=S)Cl)C1>>FC12CC1=C(Cl)S2,20.5
FC1=C(C(=S)Cl)C1>>FC1(Cl)CC1=C=S,-13.1
FC1=C(C(=S)Cl)C1>>FC1=CC/1=C(\S)Cl,9.8
FC1=C(C(=S)Cl)C1>>Cl.FC1=CC1=C=S,33.3